Addition: 15 computed examples (electronic energies, gas phase; relative to the pair in contact; closed-shell steps only)

barrier, reaction energy in kJ/mol
O=C=CCC1CCC1.[Cl-]>>[O-]/C(Cl)=C\CC1CCC1  21 ± 3  16 ± 3
C=C[O-].CC(=C=O)CCO>>C=CO/C([O-])=C(\C)CCO  56 ± 2  -63 ± 2
O=C=CCc1ccc(Cl)cc1.[CH2-]C#N>>N#CCC1C=C(Cl)[CH-]C=C1CC=C=O  68 ± 4  24 ± 4
C=C(C)/C=[NH+]/C.N>>CN/C=C(/C)C[NH3+]  81 ± 2  17 ± 2
C[S-].O=C=CCC1CO1>>CS[C@H]([C-]=O)C[C@H]1CO1  95 ± 3  62 ± 3
CC(=C=O)CCl.C[O-]>>COC(C)([C-]=O)CCl  98 ± 3  9 ± 2
C=[O+]C.CC=C=O>>C=[O+]CO/C=C/C  116 ± 1  -5 ± 1
C=C[O-].CC(=O)OC(C)=C=O>>C=COC(C)([C-]=O)OC(C)=O  130 ± 2  44 ± 2
CC(=C=O)c1ccc(F)cc1.[NH4+]>>CC([NH3+])(C=O)c1ccc(F)cc1  143 ± 4  -51 ± 4
C#CCCC=C=O.[NH4+]>>C=C([NH3+])CCC=C=O  159 ± 2  -95 ± 2
CC(=C=O)CCl.CC(=O)[O-]>>CC(=O)OC(C)([C-]=O)CCl  175 ± 3  152 ± 3
O=C=CCF.O=P([O-])(O)O>>O=C(CCF)OP(=O)([O-])O  178 ± 3  -125 ± 3
C=[NH2+].CSCC=C=O>>CSCC#COC[NH3+]  198 ± 2  104 ± 2
CCC(C)=C=O.O=P([O-])(O)O>>CCC(C)(C=O)OP(=O)([O-])O  208 ± 3  -51 ± 3
O=C=CCC(=O)O.[NH4+]>>[NH3+]/C(O)=C/CC(=O)O  253 ± 2  8 ± 2